Computed reactions, easiest found (electronic energies, gas phase; relative to separate molecules; products apart, ions in contact; closed-shell steps only)

Reactions of C=C(C)[C@@H]1[C@@H]2[C@H]1[C@@H]2[C@@H]1CO1
→ C=C(C)[C@@H]1[C@H]2[C@@H](CC=O)[C@@H]12: barrier 60.8 ± 2.0 kcal/mol, ΔE -19.8 ± 0.4 kcal/mol
→ C=C(C)[C@H]1[C@@H]2[C@H](C(C)=O)[C@H]12: barrier 62.7 ± 2.1 kcal/mol, ΔE -28.4 ± 0.4 kcal/mol
→ C=C(C)[C@@H]1[C@H]2/C(=C\CO)[C@@H]12: barrier 70.8 ± 0.4 kcal/mol, ΔE -5.1 ± 0.4 kcal/mol
→ CC(C)=CC1=C[C@@H]1[C@@H]1CO1: barrier 89.6 ± 2.0 kcal/mol, ΔE -1.8 ± 0.4 kcal/mol
Reactions of C=C(O)/N=C/C.CC1=CN=NC1
→ C=C(O)/N=C/C.Cc1cn[nH]c1: barrier 14.0 ± 0.9 kcal/mol, ΔE -25.1 ± 0.8 kcal/mol
→ C/C=N/C(=O)C[C@@H]1N=NC[C@H]1C: barrier 29.1 ± 0.8 kcal/mol, ΔE -34.1 ± 0.8 kcal/mol
→ C=C[N-]C(=C)O.CC1C=[N+]=NC1: barrier 49.6 ± 2.2 kcal/mol, ΔE 42.5 ± 2.2 kcal/mol
Reactions of CC/N=C(\CCO)C(C)=C=O
→ CC/N=C1\CCOC(=O)C1C: barrier 44.6 ± 0.8 kcal/mol, ΔE -28.1 ± 0.8 kcal/mol
→ CC/N=C1\CCOC1(C)[C]O: barrier 62.1 ± 0.8 kcal/mol, ΔE 39.5 ± 0.8 kcal/mol
→ C=O.CC/N=C(\C)C(C)=C=O: barrier 91.6 ± 0.8 kcal/mol, ΔE 17.5 ± 0.8 kcal/mol
Reactions of C=C(SC(Cl)NC)C(C)C
→ C=C(S/C=N/C)C(C)C.Cl: barrier 25.2 ± 0.7 kcal/mol, ΔE 11.9 ± 0.7 kcal/mol
→ C/N=C/Cl.CC(=S)C(C)C: barrier 37.4 ± 0.7 kcal/mol, ΔE 14.2 ± 0.7 kcal/mol
→ C/N=C\Cl.CC(=S)C(C)C: barrier 37.8 ± 0.7 kcal/mol, ΔE 11.9 ± 0.7 kcal/mol
→ C=C(Cl)C(C)C.CNC=S: barrier 52.4 ± 0.7 kcal/mol, ΔE 4.4 ± 0.7 kcal/mol
→ C=C=C(C)C.CNC(S)Cl: barrier 86.5 ± 0.7 kcal/mol, ΔE 33.8 ± 0.7 kcal/mol
Reactions of F[C@@H]1[C@H]2C[C@@H]12
→ C=C/C=C/F: barrier 44.9 ± 0.4 kcal/mol, ΔE -23.7 ± 0.3 kcal/mol
→ FC1C=CC1: barrier 57.4 ± 0.3 kcal/mol, ΔE -14.2 ± 0.3 kcal/mol
Reactions of CC(F)(P)N(O)/C(S)=C\F
→ CC(F)(P)[NH+](O)/C([S-])=C\F: barrier 31.1 ± 0.7 kcal/mol, ΔE 12.1 ± 0.7 kcal/mol
→ C[C@@](F)(P)/N=C(\S)[C@@H](O)F: barrier 46.2 ± 2.1 kcal/mol, ΔE -55.3 ± 0.7 kcal/mol
→ CC(F)=P.ON/C(S)=C\F: barrier 48.0 ± 0.7 kcal/mol, ΔE 19.1 ± 0.7 kcal/mol
Reactions of CSC(=O)[C@@]1(CN)C[C@@H]1C
→ C=N.CS/C(O)=C1/CC1C: barrier 60.0 ± 0.7 kcal/mol, ΔE 54.7 ± 0.7 kcal/mol
→ C=CC(C)(CN)C(=O)SC: barrier 81.6 ± 2.1 kcal/mol, ΔE -2.8 ± 0.7 kcal/mol
→ C=S.C[C@H]1C[C@@]1(C=O)CN: barrier 119.5 ± 0.7 kcal/mol, ΔE 37.0 ± 0.7 kcal/mol
Reactions of NC(=O)[C@H]1[C@@H]2C[C@@H]21
→ C=C/C=C/C(N)=O: barrier 53.1 ± 2.1 kcal/mol, ΔE -30.4 ± 0.5 kcal/mol
→ N/C(O)=C/C1C=C1: barrier 64.5 ± 0.5 kcal/mol, ΔE 30.2 ± 0.5 kcal/mol